Lowest calculated barriers found (gas phase, electronic energies; relative to separate molecules; products apart, ions in contact; closed-shell steps only; machine-learned potential)

From FOC1CC=N1.S=C1C=CC1
- FO[C@@H]1CC=[N+]1[C@@H]1C=C([S-])C1: barrier 16.9 ± 0.8 kcal/mol   ΔE +12.2 ± 0.8 kcal/mol
- FOC1=N[C@@H](S[C@@H]2C=CC2)C1: barrier 28.6 ± 0.8 kcal/mol   ΔE -21.6 ± 0.8 kcal/mol
- FOC1C=CN1C1CC(=S)C1: barrier 32.0 ± 0.8 kcal/mol   ΔE -16.1 ± 0.8 kcal/mol
- C=C/N=C\[O-].F/[S+]=C1/C=CC1: barrier 34.0 ± 2.1 kcal/mol   ΔE -36.1 ± 2.1 kcal/mol
From C/N=C(\C)OP(C)N
- C=PN.CNC(C)=O: barrier 39.1 ± 0.6 kcal/mol   ΔE +23.7 ± 0.6 kcal/mol
From CCC(C)C/C=C/N
- C=CCC.C=CCN: barrier 67.0 ± 0.6 kcal/mol   ΔE +30.3 ± 0.6 kcal/mol
- CCC(C)CCC=N: barrier 67.4 ± 0.6 kcal/mol   ΔE -0.9 ± 0.6 kcal/mol
From CC[C@@H](C)[C@@H](C)NOC
- CCC(C)C(C)=N.CO: barrier 68.2 ± 0.6 kcal/mol   ΔE -24.4 ± 0.6 kcal/mol